Lowest calculated barriers found (gas phase, no zero-point energy; reactants and products apart; machine-learned potential)

reactant: ClC1=NCNC1.FC1=C2CC12F
product: F[C@@]1([C@@]2(Cl)CNCN2)C2=C[C@@]21F
barrier: 110 ± 4 kJ/mol
reaction energy: -81 ± 4 kJ/mol

* * *

reactant: O=C(O)C1=NCC1
product: O=C([O-])C1=[NH+]CC1
barrier: 111 ± 2 kJ/mol
reaction energy: 81 ± 2 kJ/mol

reactant: O=C(O)C1=NCC1
product: C=NC(=C)C(=O)O
barrier: 155 ± 2 kJ/mol
reaction energy: -14 ± 2 kJ/mol

reactant: O=C(O)C1=NCC1
product: C=C.N#CC(=O)O
barrier: 230 ± 9 kJ/mol
reaction energy: 41 ± 2 kJ/mol

reactant: O=C(O)C1=NCC1
product: C1=NCC1.O=C=O
barrier: 324 ± 2 kJ/mol
reaction energy: -14 ± 2 kJ/mol

reactant: O=C(O)C1=NCC1
product: OC(O)=C1CC=N1
barrier: 377 ± 2 kJ/mol
reaction energy: 104 ± 2 kJ/mol

* * *

reactant: CCC(F)=C=C1CSC1
product: C=C=C=C(F)CC.C=S
barrier: 226 ± 3 kJ/mol
reaction energy: 146 ± 3 kJ/mol

reactant: CCC(F)=C=C1CSC1
product: CC=C=C=C1CSC1.F
barrier: 287 ± 3 kJ/mol
reaction energy: 73 ± 3 kJ/mol

* * *

reactant: CCCCC(=S)NC
product: CCCC/C(S)=N\C
barrier: 165 ± 2 kJ/mol
reaction energy: 63 ± 2 kJ/mol

reactant: CCCCC(=S)NC
product: CCC/C=C(\S)NC
barrier: 265 ± 2 kJ/mol
reaction energy: 79 ± 2 kJ/mol

reactant: CCCCC(=S)NC
product: C=C(S)NC.C=CC
barrier: 266 ± 2 kJ/mol
reaction energy: 177 ± 2 kJ/mol

reactant: CCCCC(=S)NC
product: CCCCC(=N)SC
barrier: 293 ± 2 kJ/mol
reaction energy: 25 ± 2 kJ/mol

reactant: CCCCC(=S)NC
product: CCCC.CN=C=S
barrier: 378 ± 2 kJ/mol
reaction energy: 71 ± 2 kJ/mol

reactant: CCCCC(=S)NC
product: C=C.CCC(=S)NC
barrier: 413 ± 9 kJ/mol
reaction energy: 110 ± 2 kJ/mol

* * *

reactant: CC(=O)CC(C)(S)C=N
product: C=C(C)O.CC(=S)C=N
barrier: 166 ± 3 kJ/mol
reaction energy: 124 ± 3 kJ/mol

reactant: CC(=O)CC(C)(S)C=N
product: C[C@]1(C=N)C[C@@](C)(O)S1
barrier: 182 ± 3 kJ/mol
reaction energy: 30 ± 3 kJ/mol

reactant: CC(=O)CC(C)(S)C=N
product: C=C1C[C@@](C)(S)[C@@H](N)O1
barrier: 226 ± 3 kJ/mol
reaction energy: -2 ± 3 kJ/mol

reactant: CC(=O)CC(C)(S)C=N
product: CC1=C[C@@](C)(S)[C@@H](N)O1
barrier: 286 ± 3 kJ/mol
reaction energy: -12 ± 3 kJ/mol

reactant: CC(=O)CC(C)(S)C=N
product: C/C(O)=C/C(C)(S)C=N
barrier: 301 ± 3 kJ/mol
reaction energy: 48 ± 3 kJ/mol

reactant: CC(=O)CC(C)(S)C=N
product: C=C(O)CC(C)(S)C=N
barrier: 304 ± 3 kJ/mol
reaction energy: 54 ± 3 kJ/mol

reactant: CC(=O)CC(C)(S)C=N
product: CC(=S)C=N.CC(C)=O
barrier: 338 ± 3 kJ/mol
reaction energy: 78 ± 3 kJ/mol

reactant: CC(=O)CC(C)(S)C=N
product: C.CC1(S)C=NC(=O)C1
barrier: 356 ± 3 kJ/mol
reaction energy: 9 ± 3 kJ/mol

* * *

reactant: N=NC1=NCCC=C1
product: N#N.[C]1C=CCCN1
barrier: 101 ± 2 kJ/mol
reaction energy: -66 ± 2 kJ/mol

reactant: N=NC1=NCCC=C1
product: C=C/C=C(\N=C)N=N
barrier: 188 ± 2 kJ/mol
reaction energy: 87 ± 2 kJ/mol

reactant: N=NC1=NCCC=C1
product: N=NC1=CCCC=N1
barrier: 189 ± 2 kJ/mol
reaction energy: -1 ± 2 kJ/mol

reactant: N=NC1=NCCC=C1
product: C1=CCCCN=1.N#N
barrier: 209 ± 2 kJ/mol
reaction energy: -52 ± 2 kJ/mol

reactant: N=NC1=NCCC=C1
product: N=N[C@@]12C[C@@H]1CC=N2
barrier: 299 ± 2 kJ/mol
reaction energy: 40 ± 2 kJ/mol